[R]C=O with phenol ([4+2] cycloaddition): computed barriers against R (gas phase, electronic energies; relative to separate molecules; lowest routes found; from a machine-learned potential)

R = cyano: N#CC=O.Oc1ccccc1 → N#C[C@@H]1O[C@]2(O)C=C[C@H]1C=C2

R,barrier / kcal/mol,reaction energy / kcal/mol
cyano,26.9 ± 0.8,11.9 ± 0.8
difluoromethyl,28.5 ± 0.8,11.9 ± 0.9
methoxycarbonyl,28.6 ± 0.5,13.7 ± 0.5
isopropyl,39.2 ± 0.5,19.0 ± 0.5
hydroxy,48.6 ± 0.4,33.4 ± 0.4